Calculated reaction path (gas phase, no zero-point energy; ±0.5 kcal/mol)

C=CCCCCCl → C=CC.C=CCCl (loss of propene)

Reactant (Å):
C 0.22 1.34 -0.18
C -0.74 0.89 0.91
C -0.15 -0.05 1.94
Cl 1.27 0.68 2.76
C 0.87 0.18 -0.94
C -0.13 -0.72 -1.59
C -0.22 -2.03 -1.37
H -0.33 1.97 -0.89
H 1.00 1.96 0.26
H -1.59 0.36 0.46
H -1.15 1.77 1.42
H -0.86 -0.28 2.72
H 0.20 -0.97 1.49
H 1.52 -0.40 -0.28
H 1.53 0.61 -1.71
H -0.82 -0.25 -2.28
H -0.96 -2.64 -1.87
H 0.46 -2.53 -0.69

Transition state (Å), 58.9 kcal/mol above it:
C 0.49 1.23 -0.11
C -0.42 0.74 0.85
C 0.08 0.08 2.08
Cl 0.65 1.27 3.32
C 0.98 -0.10 -1.44
C -0.24 -0.67 -1.81
C -0.94 -1.40 -0.80
H 0.15 2.03 -0.75
H 1.51 1.35 0.22
H -1.00 -0.51 0.06
H -1.41 1.19 0.90
H -0.69 -0.50 2.58
H 0.93 -0.55 1.88
H 1.62 -0.70 -0.80
H 1.52 0.50 -2.16
H -0.81 -0.22 -2.61
H -1.94 -1.75 -1.03
H -0.35 -2.13 -0.25

Product (Å), at 23.2 kcal/mol:
C 0.23 1.61 0.38
C -0.45 1.50 1.51
C 0.04 0.70 2.67
Cl 0.19 1.73 4.13
C 1.23 -0.93 -2.29
C -0.09 -0.90 -2.13
C -0.83 -1.64 -1.06
H -0.15 2.18 -0.46
H 1.19 1.13 0.24
H -1.38 -0.96 -0.42
H -1.41 1.99 1.63
H -0.66 -0.09 2.94
H 1.02 0.27 2.48
H 1.86 -1.51 -1.64
H 1.71 -0.37 -3.09
H -0.69 -0.30 -2.81
H -1.55 -2.34 -1.50
H -0.14 -2.21 -0.44

Bond lengths, start to saddle to product (Å; atoms in order): C1–C5 1.53, 1.95, 3.82; C2–H10 1.09, 1.59, 3.26; C7–H10 3.31, 1.24, 1.09